Computed reactions and their energies (gas phase, electronic energies; reactants and products apart; from a machine-learned potential)

{
 "reactant": "C1=CCC=C1.C=CC[SiH2]Cl",
 "reactions_kj_mol": [
  {
   "product": "Cl[SiH2]C[C@H]1C[C@H]2C=C[C@@H]1C2",
   "reaction_energy": -114,
   "error": 3,
   "type": "[4+2] cycloaddition"
  },
  {
   "product": "C=CC[Si@H](Cl)[C@H]1C=CCC1",
   "reaction_energy": -118,
   "error": 3,
   "type": "addition"
  },
  {
   "product": "C=CC[Si@H](Cl)[C@@H]1C=CCC1",
   "reaction_energy": -118,
   "error": 3,
   "type": "addition"
  },
  {
   "product": "CC(C[SiH2]Cl)C1C=CC=C1",
   "reaction_energy": -100,
   "error": 3,
   "type": "addition"
  },
  {
   "product": "Cl[SiH2]/C=C/CC1C=CCC1",
   "reaction_energy": -86,
   "error": 3,
   "type": "addition"
  },
  {
   "product": "Cl[SiH2]/C=C/CC1CC=CC1",
   "reaction_energy": -86,
   "error": 3,
   "type": "addition"
  },
  {
   "product": "C=C(C[SiH2]Cl)C1C=CCC1",
   "reaction_energy": -87,
   "error": 3,
   "type": "addition"
  },
  {
   "product": "C[C@H]1C[Si@@H](Cl)[C@H]2CC=C[C@@H]12",
   "reaction_energy": -189,
   "error": 3
  }
 ]
}

---

{
 "reactant": "C1=CCC=C1.Cl[SiH2]C1CO1",
 "reactions_kj_mol": [
  {
   "product": "Cl[Si@H]([C@H]1C=CCC1)[C@@H]1CO1",
   "reaction_energy": -120,
   "error": 3,
   "type": "addition"
  },
  {
   "product": "Cl[Si@H]([C@H]1C=CCC1)[C@H]1CO1",
   "reaction_energy": -122,
   "error": 3,
   "type": "addition"
  },
  {
   "product": "Cl[C@H]1C=C[C@@H]([SiH2][C@H]2CO2)C1",
   "reaction_energy": 39,
   "error": 3
  },
  {
   "product": "Cl[Si@H](C1CC=CC1)[C@H]1CO1",
   "reaction_energy": -116,
   "error": 3,
   "type": "addition"
  },
  {
   "product": "Cl[SiH2][C@]1([C@@H]2C=CCC2)CO1",
   "reaction_energy": -97,
   "error": 3,
   "type": "addition"
  },
  {
   "product": "Cl[SiH2][C@H]1O[C@@H]1[C@@H]1C=CCC1",
   "reaction_energy": -99,
   "error": 3,
   "type": "addition"
  },
  {
   "product": "Cl[SiH2][C@H]1O[C@H]1[C@H]1C=CCC1",
   "reaction_energy": -94,
   "error": 3,
   "type": "addition"
  }
 ]
}

---

{
 "reactant": "C1=CCC=C1.Cl[SiH2]c1cccs1",
 "reactions_kj_mol": [
  {
   "product": "Cl[Si@H](c1cccs1)[C@H]1C=CCC1",
   "reaction_energy": -123,
   "error": 4,
   "type": "addition"
  },
  {
   "product": "Cl[SiH2][C@]12SC=C[C@H]1[C@@H]1C=C[C@H]2C1",
   "reaction_energy": -30,
   "error": 4,
   "type": "[4+2] cycloaddition"
  },
  {
   "product": "Cl[SiH2]C1=C[C@H]2[C@@H](S1)[C@@H]1C=C[C@H]2C1",
   "reaction_energy": -43,
   "error": 4,
   "type": "[4+2] cycloaddition"
  },
  {
   "product": "Cl[Si@H](c1cccs1)[C@@H]1C=CCC1",
   "reaction_energy": -127,
   "error": 4,
   "type": "addition"
  },
  {
   "product": "Cl[SiH2][C@H]1SC=C[C@@H]1C1C=CC=C1",
   "reaction_energy": -6,
   "error": 4,
   "type": "addition"
  },
  {
   "product": "Cl[SiH2][C@H]1C=CC[C@H]1c1cccs1",
   "reaction_energy": -75,
   "error": 4
  }
 ]
}

---

{
 "reactant": "C1=CCC=C1.Cl[SiH2]Br",
 "reactions_kj_mol": [
  {
   "product": "Cl[Si@H](Br)[C@@H]1C=CCC1",
   "reaction_energy": -125,
   "error": 2,
   "type": "addition"
  },
  {
   "product": "Cl[SiH2][C@H]1C=C[C@@H](Br)C1",
   "reaction_energy": 17,
   "error": 2
  },
  {
   "product": "Cl[C@H]1C=C[C@@H]([SiH2]Br)C1",
   "reaction_energy": 35,
   "error": 2
  },
  {
   "product": "Cl[SiH](Br)C1CC=CC1",
   "reaction_energy": -123,
   "error": 2,
   "type": "addition"
  }
 ]
}

---

{
 "reactant": "C=[N+]=[N-].[SiH3]Cl",
 "reactions_kj_mol": [
  {
   "product": "C[SiH2]Cl.N#N",
   "reaction_energy": -348,
   "error": 1
  },
  {
   "product": "C/N=N\\[SiH2]Cl",
   "reaction_energy": -97,
   "error": 2,
   "type": "addition"
  },
  {
   "product": "N=NC[SiH2]Cl",
   "reaction_energy": -89,
   "error": 2,
   "type": "addition"
  },
  {
   "product": "N#N.[SiH3]CCl",
   "reaction_energy": -167,
   "error": 2
  },
  {
   "product": "C=NN[SiH2]Cl",
   "reaction_energy": -177,
   "error": 2,
   "type": "addition"
  },
  {
   "product": "C=NN([SiH3])Cl",
   "reaction_energy": 86,
   "error": 2
  },
  {
   "product": "[N-]=[NH+]C[SiH2]Cl",
   "reaction_energy": 2,
   "error": 2,
   "type": "addition"
  },
  {
   "product": "C#[N+]N=[SiH3-].Cl",
   "reaction_energy": 139,
   "error": 2
  },
  {
   "product": "[SiH3]/N=N\\CCl",
   "reaction_energy": 75,
   "error": 1
  }
 ]
}

---

{
 "reactant": "C=[N+]=[N-].COc1ccc([SiH2]Cl)cc1",
 "reactions_kj_mol": [
  {
   "product": "COC1=CC=C([SiH2]Cl)[C@H]2N=NC[C@@H]12",
   "reaction_energy": -39,
   "error": 4,
   "type": "[3+2] cycloaddition"
  },
  {
   "product": "COC1=CC=C([SiH2]Cl)[C@H]2CN=N[C@@H]12",
   "reaction_energy": -32,
   "error": 4,
   "type": "[3+2] cycloaddition"
  },
  {
   "product": "CO[C@]12C=CC([SiH2]Cl)=C[C@H]1CN=N2",
   "reaction_energy": -18,
   "error": 4,
   "type": "[3+2] cycloaddition"
  },
  {
   "product": "COC1=C[C@H]2N=NC[C@@]2([SiH2]Cl)C=C1",
   "reaction_energy": -24,
   "error": 4,
   "type": "[3+2] cycloaddition"
  },
  {
   "product": "CO[C@]12C=CC([SiH2]Cl)=C[C@H]1N=NC2",
   "reaction_energy": -7,
   "error": 4,
   "type": "[3+2] cycloaddition"
  },
  {
   "product": "C=NN(OC)c1ccc([SiH2]Cl)cc1",
   "reaction_energy": 55,
   "error": 4
  }
 ]
}